Easiest reactions found, calculated (gas phase, electronic energies; products apart; from a machine-learned potential)

Reactant: O=C1C[C@@]2(C[C@H]2O)O1
Product: C=C1CC1O.O=C=O
Barrier: 181 ± 2 kJ/mol
Reaction energy: -18 ± 1 kJ/mol

Reactant: O=C1C[C@@]2(C[C@H]2O)O1
Product: CC1(C=O)CC(=O)O1
Barrier: 226 ± 1 kJ/mol
Reaction energy: -103 ± 1 kJ/mol

Reactant: O=C1C[C@@]2(C[C@H]2O)O1
Product: C=C=O.O=C1CC1O
Barrier: 240 ± 1 kJ/mol
Reaction energy: 171 ± 1 kJ/mol

Reactant: O=C1C[C@@]2(C[C@H]2O)O1
Product: O=C1CC(=O)C(O)C1
Barrier: 245 ± 2 kJ/mol
Reaction energy: -131 ± 1 kJ/mol


Reactant: CC1=N[C@@H](CO)C(=O)[C@@H](O)O1
Product: CC(=O)NC(CO)C(=O)C=O
Barrier: 158 ± 3 kJ/mol
Reaction energy: -23 ± 3 kJ/mol

Reactant: CC1=N[C@@H](CO)C(=O)[C@@H](O)O1
Product: C=O.C[C@@H]1N=CC(=O)[C@@H](O)O1
Barrier: 257 ± 3 kJ/mol
Reaction energy: 133 ± 3 kJ/mol


Reactant: COC=C=CSC
Product: C#CCOC.C=S
Barrier: 210 ± 2 kJ/mol
Reaction energy: 143 ± 2 kJ/mol

Reactant: COC=C=CSC
Product: C#CCSC.C=O
Barrier: 230 ± 2 kJ/mol
Reaction energy: 66 ± 2 kJ/mol

Reactant: COC=C=CSC
Product: CS/C=C(/C)C=O
Barrier: 275 ± 2 kJ/mol
Reaction energy: -145 ± 2 kJ/mol

Reactant: COC=C=CSC
Product: CO/C=C(\C)C=S
Barrier: 300 ± 2 kJ/mol
Reaction energy: -95 ± 2 kJ/mol